Computed reactions, easiest found (gas phase, no zero-point energy; relative to separate molecules; products apart, ions in contact; closed-shell steps only)

reaction, reaction energy, barrier (kcal/mol)
C/C=C1\[C]N(C)N1>>CC=C=[C-][N+](C)=N  1 ± 1  35 ± 1
CC1=C([SiH3])N(C)C(CO)O1>>C/C([O-])=C([SiH3])/[N+](C)=C\CO  16 ± 1  22 ± 1
CC1=C([SiH3])N(C)C(CO)O1>>CN1[C@@H]([SiH3])[C@]2(C)OC[C@H]1O2  1 ± 1  56 ± 1
CC1=C([SiH3])N(C)C(CO)O1>>CC1OC(CO)=[N+](C)[C-]1[SiH3]  31 ± 1  64 ± 1
CC1=C([SiH3])N(C)C(CO)O1>>CC(=O)/C([SiH3])=N\C(C)CO  1 ± 1  78 ± 1
CC1=C([SiH3])N(C)C(CO)O1>>C=O.CC1=C([SiH3])N(C)CO1  26 ± 1  103 ± 1
CCC(=O)/N=N\C>>C=N/N=C(\O)CC  -15 ± 1  32 ± 1
C=C(N)C(=O)N(O)CCl>>C/C(N)=C(/[O-])[N+](=O)CCl  17 ± 2  30 ± 1
C=C(N)C(=O)N(O)CCl>>C=C(N)C(=O)[NH+]([O-])CCl  33 ± 1  61 ± 1
C=C(N)C(=O)N(O)CCl>>NC1=C(N(O)CCl)OC1  43 ± 1  67 ± 1
C=C(N)C(=O)N(O)CCl>>CC(=N)C(=O)N(O)CCl  -2 ± 1  70 ± 1
C=C(N)C(=O)N(O)CCl>>C=C(N)C(=O)/N=C\Cl.O  -21 ± 1  75 ± 1
CC#C/C(SC)=C(\[SiH3])CC>>CC=C=C(SC)C(=[SiH2])CC  21 ± 1  39 ± 1
CC#C/C(SC)=C(\[SiH3])CC>>CCC1[SiH2]C(C)=C=C1SC  10 ± 1  67 ± 1
CC#C/C(SC)=C(\[SiH3])CC>>CC=C=C(SC)C1([SiH3])CC1  10 ± 1  82 ± 1
CC1(C)CCCC1(C)N>>C=C1CCCC1(C)C.N  15 ± 1  74 ± 1
CC1(C)CCCC1(C)N>>CCCC(C)(C)C(C)=N  10 ± 1  94 ± 1
CC1(C)CCCC1(C)N>>C=C(N)C(C)(C)CCC  13 ± 1  100 ± 1
CC1(C)CCCC1(C)N>>C[C@@H]1[C@H](N)CCC1(C)C  2 ± 1  110 ± 1
CC1(C)CCCC1(C)N>>C/C(N)=C\CCC(C)C  13 ± 1  114 ± 1
CC1(C)CCCC1(C)N>>CC1(C)CCCC(N)C1  -4 ± 1  121 ± 2
C=CC(=C)NC.C[Si@@]12C[C@@H]1SS2>>C=C[C@]1(NC)C[Si@](C)(C=C)SS1  -50 ± 1  40 ± 1
C=CC(=C)NC.C[Si@@]12C[C@@H]1SS2>>CN/C(C)=C/C[C@H]1[C@@H]2SS[Si@]12C  -19 ± 1  50 ± 1
CS(=O)COC=[OH+]>>C[S+](O)COC=O  -30 ± 1  1 ± 1
CS(=O)COC=[OH+]>>C[S+]1CO1.O=CO  -10 ± 1  18 ± 1
CS(=O)COC=[OH+]>>CC(O)[O+]1CS1=O  11 ± 1  50 ± 1
C=C1CC1N=S.OC1=NCC=C1>>C=C1C/C1=N/SC1CCN=C1O  -27 ± 2  25 ± 2
CC1(CS)SCCC1=S>>CS[S+]1CCC([S-])=C1C  22 ± 1  73 ± 1
CC1(CS)SCCC1=S>>C=CC(=S)C(C)(S)CS  21 ± 1  80 ± 2
CC1(CS)SCCC1=S>>CCSC1(C)CSC1=S  6 ± 1  81 ± 1
CC1(CS)SCCC1=S>>CCC1(S)SCCC1=S  0 ± 1  89 ± 1
CC1OCC(C=O)=CN1C>>C=C(C=O)/C=N/C.CC=O  26 ± 1  41 ± 1
CC1OCC(C=O)=CN1C>>C=CN(C)/C=C(/C=O)CO  15 ± 1  69 ± 1
CC1OCC(C=O)=CN1C>>C=C(C=O)CN(C)C(C)=O  -8 ± 1  77 ± 1
CC1OCC(C=O)=CN1C>>C/C=N\C=C(\C=O)COC  20 ± 1  92 ± 1
CSN(O)C=O.P/N=C/CS>>CSN(O)C(O)P/N=C/CS  -3 ± 1  52 ± 1
CSN(O)C=O.P/N=C/CS>>CSN(O)COP/N=C/CS  -13 ± 1  53 ± 1
CSN(O)C=O.P/N=C/CS>>C=O.CSN(O)P/N=C/CS  10 ± 1  62 ± 1